Easiest calculated reactions found for N#CCCC(=O)O, by partner (gas phase, electronic energies; relative to separate molecules; closed-shell steps only; from a machine-learned potential, ±0.7 kcal/mol)

- vinyl alcohol → N=C(CC=O)CCC(=O)O (barrier 24 kcal/mol, reaction energy -14 kcal/mol)
- isoprene → CC1=CCN=C(CCC(=O)O)C1 (barrier 31 kcal/mol, reaction energy -23 kcal/mol)
- dimethylamine → CN(C)C(O)(O)CCC#N (barrier 34 kcal/mol, reaction energy 0 kcal/mol)
- nitric acid → O=C(O)CCC1=NON(O)O1 (barrier 48 kcal/mol, reaction energy 25 kcal/mol)
- methylamine → CNC(=N)CCC(=O)O (barrier 49 kcal/mol, reaction energy -16 kcal/mol)